Loss of methanethiol, calculated (gas phase, no zero-point energy; products apart; closed-shell steps only; ±0.02 eV)

reaction energy in eV
CSC/C=C(/C)O>>C=CC(C)=O.CS  0.67
CNC#CC(NC)SC>>C/N=C/C#CNC.CS  0.60
CCC=C=CN(O)SC>>CCC=C=CN=O.CS  0.57
CSCC(C)(C)O>>CCC(C)=O.CS  0.47
CSC1CCN=N1>>C1=NN=CC1.CS  0.69
CSC(C)(N)SC>>CS.CSC(C)=N  0.54
CSC(C)(N)SC>>C=C(N)SC.CS  0.91
CS/C(O)=C(/C)S>>CC(S)=C=O.CS  0.78
CC1C(S)(CS)C12[PH]1=NC12Cl>>CC1C(=S)C12[PH]1=NC12Cl.CS  1.39
CSC(S)SCCN>>CS.NCCSC=S  0.52